Computed reactions, easiest found (electronic energies, gas phase; reactants and products apart; ±2 kJ/mol)

# O=C1[SiH2]C(O)CCS1

| product | barrier (kJ/mol) | reaction energy (kJ/mol) |
|---|---|---|
| OC1CCS[SiH2]1.[C-]#[O+] | 107 | -54 |
| O=C1SCCC1[SiH2]O | 196 | -213 |
| OC1=[SiH]C(O)CCS1 | 256 | 130 |
| C=CC(O)[SiH2]C(O)=S | 271 | 70 |
| O.O=C1[SiH2]C=CCS1 | 277 | 30 |
| C=CC(O)[SiH2]C(=O)S | 312 | 69 |

# C[C@H](CN)C[C@]1(O)NS1

| product | barrier (kJ/mol) | reaction energy (kJ/mol) |
|---|---|---|
| CC(CN)C/C(O)=[NH+]/[S-] | 82 | -68 |
| CC(CN)CC(=O)NS | 127 | -90 |

# C#CCC/N=N/S

| product | barrier (kJ/mol) | reaction energy (kJ/mol) |
|---|---|---|
| C#CCCNN=S | 121 | -3 |
| C#CC/C=N/NS | 273 | 8 |

# NCC(F)C=O.OC/C=C1/CN1

| product | barrier (kJ/mol) | reaction energy (kJ/mol) |
|---|---|---|
| NC[C@H](F)CO[C@@]1(/C=C/O)CN1 | 134 | -100 |
| NC/C(F)=C/OC1(CCO)CN1 | 150 | -89 |
| NC[C@H](F)C(=O)[C@@]1(CCO)CN1 | 191 | -177 |